Isomers, calculated energies in eV (gas phase, no zero-point energy; best shapes found; ±0.03 eV)

CC[C@@H](C)[C@H](C)C(=O)Br < CC[C@@H](C)[C@@H](C)C(=O)Br < C/C=C(/Br)OC(C)CC
0.00, 0.04, 1.06

---

C[C@@H]1CC(=O)[C@@H](F)N1C < C=C1C[C@@H](O)[C@@H](F)N1C < C=C1COCC(F)N1C < C=C(C)N(C)C(F)C=O < C/N=C(\C)CO/C=C/F
0.00, 0.21, 0.75, 0.98, 1.68

---

O=[N+]([O-])c1ccc(CO[O-])cc1 < [O-][N+]([O-])=C1C=CC2(C=C1)COO2 < O=NOc1ccc(CO[O-])cc1 < [O-][N+]([O-])=C1C=C=C(COO)C=C1
0.00, 0.17, 0.33, 0.51

---

C=C(C=O)CC(N)(Br)C(=C)C < C=C1COC1C/C(C)=C(\N)Br < C=C(C)C(N)(Br)CC1=COC1
0.00, 1.07, 1.22